Calculated reactions, lowest barriers found (electronic energies, gas phase; reactants and products apart; closed-shell steps only)

**C=C(OC)/C(=C\C)C(C)N**
→ C=C/C(=C(\C)OC)C(C)N: ΔE 0.12 ± 0.03 eV, activation energy 1.89 ± 0.03 eV  ([1,5] hydrogen shift)
→ COC1=C([C@H](C)N)[C@@H](C)C1: ΔE 0.27 ± 0.03 eV, activation energy 2.07 ± 0.03 eV  (ring closure (ring of 4))
→ CO/C(C)=C1\[C@H](C)[C@@]1(C)N: ΔE 0.58 ± 0.03 eV, activation energy 2.93 ± 0.09 eV
→ C=C=C(C=C)C(C)N.CO: ΔE 1.35 ± 0.03 eV, activation energy 3.04 ± 0.03 eV  (loss of methanol)
→ C=C/C(=C/C)C(=C)OC.N: ΔE 0.58 ± 0.03 eV, activation energy 3.21 ± 0.03 eV  (loss of ammonia)
**C#C[C@]1(C)C[C@H](O)C(=O)O1**
→ CC1=C=COC(=O)C(O)C1: ΔE 0.59 ± 0.02 eV, activation energy 2.26 ± 0.02 eV  ([3,3] sigmatropic shift)
→ C#C[C@]1(C)C[C@@H]2O[C@]2(O)O1: ΔE 1.35 ± 0.02 eV, activation energy 2.27 ± 0.02 eV
→ C#CC(C)(O)CC=O.[C-]#[O+]: ΔE 0.92 ± 0.02 eV, activation energy 2.63 ± 0.02 eV  (loss of carbon monoxide)
→ C=C1O[C@H]2C[C@]1(C)OC2=O: ΔE -0.90 ± 0.02 eV, activation energy 3.12 ± 0.02 eV
→ C#CC(C)(O)CC(O)=C=O: ΔE 1.62 ± 0.02 eV, activation energy 3.56 ± 0.02 eV
→ C#CC(C)(C)OC(=O)C=O: ΔE 0.61 ± 0.02 eV, activation energy 4.19 ± 0.02 eV
**C#CSC1(CCl)CC=N1**
→ S=C=CC1CC(CCl)=N1: ΔE -0.76 ± 0.03 eV, activation energy 1.15 ± 0.03 eV  ([3,3] sigmatropic shift)
→ C#CS/C(CCl)=N/C=C: ΔE -0.14 ± 0.03 eV, activation energy 1.46 ± 0.03 eV  (ring opening)
→ C#CS/C(CCl)=N\C=C: ΔE -0.27 ± 0.03 eV, activation energy 1.79 ± 0.03 eV  (ring opening)
→ C=C=S.Cl/C=C1/CC=N1: ΔE 0.54 ± 0.03 eV, activation energy 2.15 ± 0.03 eV
→ C=C=[S+]C1(CCl)C=C[N-]1: ΔE 2.13 ± 0.09 eV, activation energy 2.43 ± 0.09 eV  ([1,5] hydrogen shift)
**CCC#CC[O+]1[BH2-]C(OC)C1**
→ BOCC#CCC.C=COC: ΔE -0.90 ± 0.03 eV, activation energy 0.97 ± 0.03 eV  (retro-[2+2] cycloaddition)
**CC(CN)CC=C=CF**
→ CC1CC=C([CH-]F)[NH2+]C1: ΔE 1.11 ± 0.03 eV, activation energy 1.50 ± 0.03 eV  (ring closure (ring of 6))
→ C#C/C=C\C(C)CN.F: ΔE 0.27 ± 0.03 eV, activation energy 3.17 ± 0.03 eV  (loss of hydrogen fluoride)
→ C[C@]1(CN)CC=C[C@H]1F: ΔE -1.59 ± 0.03 eV, activation energy 4.37 ± 0.03 eV
**C#C/C(C)=C/S.FCCC#CCl**
→ C#CC(C)(C=S)/C(=C/Cl)CCF: ΔE -1.59 ± 0.04 eV, activation energy 1.10 ± 0.04 eV  (addition)
→ C#CC(=C)C(S)/C(=C/Cl)CCF: ΔE -1.68 ± 0.04 eV, activation energy 1.50 ± 0.04 eV  (addition)
→ C#CC(C)(CS)C(Cl)=C=CCF: ΔE -1.06 ± 0.04 eV, activation energy 1.65 ± 0.04 eV  (addition)
**CN/C=C1/SPCON1C**
→ C/N=C/C(=N\C)SPCO: ΔE -1.42 ± 0.03 eV, activation energy 1.06 ± 0.03 eV
→ CN/C=C1/SP[CH-]O[NH+]1C: ΔE 2.85 ± 0.03 eV, activation energy 2.92 ± 0.03 eV  (hydrogen shift)
**C=C=NC#CC(=O)CN**
→ C=C1N=C=C=C([O-])C[NH2+]1: ΔE 0.81 ± 0.03 eV, activation energy 1.28 ± 0.03 eV  (ring closure (ring of 7))
→ C=C=NC=C=C=O.C=N: ΔE 0.92 ± 0.03 eV, activation energy 2.08 ± 0.03 eV
→ NCC(=O)C1=[C-][N+]#CC1: ΔE 1.54 ± 0.03 eV, activation energy 3.06 ± 0.09 eV  (ring closure (ring of 5))
→ C#CN=C=CC(=O)CN: ΔE -0.10 ± 0.03 eV, activation energy 3.13 ± 0.03 eV  ([1,5] hydrogen shift)
**C1C[C@H]2N[C@@H](O1)O2**
→ N=COCCC=O: ΔE -0.69 ± 0.02 eV, activation energy 1.24 ± 0.02 eV
→ N=CCCOC=O: ΔE -1.03 ± 0.02 eV, activation energy 1.74 ± 0.02 eV
→ OC1NC=CCO1: ΔE -0.78 ± 0.02 eV, activation energy 2.96 ± 0.02 eV
→ O=CNC1CCO1: ΔE -0.67 ± 0.02 eV, activation energy 3.08 ± 0.02 eV
**CN1NC(CO)=NC1=C=N**
→ C/N=C(/C#[NH+])[N-]C(=N)CO: ΔE 0.47 ± 0.03 eV, activation energy 1.60 ± 0.03 eV  (ring opening)
→ C/N=C(\C#[NH+])[N-]C(=N)CO: ΔE 0.54 ± 0.03 eV, activation energy 1.82 ± 0.09 eV  (ring opening)
→ C[NH+]1N=C(CO)[N-]C1=C=N: ΔE 0.68 ± 0.03 eV, activation energy 2.20 ± 0.03 eV  ([1,2] hydrogen shift)
→ CN1NC(CO)=NC1C#N: ΔE -1.04 ± 0.03 eV, activation energy 3.30 ± 0.03 eV  ([1,3] hydrogen shift)
→ CN1N/C(=C\O)N=C1C=N: ΔE -0.72 ± 0.03 eV, activation energy 3.63 ± 0.03 eV  ([1,5] hydrogen shift)
**CC(C)CN(C)CCO**
→ C=CN(C)CC(C)C.O: ΔE 0.33 ± 0.03 eV, activation energy 3.22 ± 0.03 eV  (loss of water)
→ C=C(C)C.CNCCO: ΔE 0.76 ± 0.03 eV, activation energy 3.33 ± 0.03 eV
→ COCCNCC(C)C: ΔE 0.24 ± 0.03 eV, activation energy 3.67 ± 0.03 eV
**C[C@H]([SiH3])C(=O)[Si@@H](N)C=N**
→ CC([SiH3])/C(O)=[Si](\N)C=N: ΔE 1.15 ± 0.03 eV, activation energy 2.52 ± 0.03 eV  ([1,3] hydrogen shift)